[1,5] shift of a group, calculated (gas phase, electronic energies; closed-shell steps only; machine-learned potential)

(reaction energy; kcal/mol)
CC(=O)/N=C1/OCS[SiH2]C1Br | C/C1=N/C(=C\Br)OCS[SiH2]O1 | -9.3 ± 0.8
CC(=O)/N=C1/OCS[SiH2]C1Br | C/C1=N/C(=C/Br)OCS[SiH2]O1 | -8.8 ± 0.8
FC(=C=S)/C=C1\CS1 | FC1=CC(=S)CC1=S | -45.6 ± 0.6
OCC1=CC(NO)=NC1(F)S | OCC1(F)C=C(NO)N=C1S | 4.5 ± 0.8
CCC1=C2CC(C[SiH2]2)N=C1C | CCC1=C(C)N=CCC12C[SiH2]2 | 5.5 ± 0.8
C=CC1=CC1Cl | ClCC=C1C=C1 | 11.0 ± 0.4
CC1=C(CN)C(O)=CCC1S | CC1=CCC(S)C(O)=C1CN | -0.5 ± 0.8
CC(Cl)C(=S)SC#CF | C/C=C(\[S-])[S+]=C=C(F)Cl | 24.3 ± 2.1
CSC1=C(C=N)C1 | CN/C=C1/CC1=S | -2.6 ± 0.5
C=C/C=C(\O)C(C)(C)S | CC(C)=C(O)/C=C\CS | 5.1 ± 0.7
CC(=C=N)C#CC(C)(C)S | CC(C)=C=C=C(C)C(=N)S | -10.6 ± 0.7
C=C1CC(C)(F)C=N1 | CC1=CN=C(CF)C1 | 1.0 ± 0.6